Easiest reactions found, calculated (gas phase, electronic energies; products apart; closed-shell steps only)

# C[C@]1(F)C[C@]1(C)S

| product | barrier (kcal/mol) | reaction energy (kcal/mol) |
|---|---|---|
| CC(=S)CC(C)F | 57 ± 1 | -12 ± 1 |
| CC(=S)C(C)(C)F | 58 ± 1 | -15 ± 1 |
| C=C1CC1(C)S.F | 69 ± 1 | 25 ± 1 |
| C=C1CC1(C)F.S | 83 ± 1 | 34 ± 1 |

# CC/C(=C/CO)OF

| product | barrier (kcal/mol) | reaction energy (kcal/mol) |
|---|---|---|
| CCC(=O)C1CO1.F | 4 ± 1 | -66 ± 1 |
| CCC(=O)/C=C/O.F | 12 ± 2 | -85 ± 1 |
| CCC(=O)C(F)CO | 14 ± 2 | -90 ± 1 |

# CO/C=C(\N)C(C)(S)CC=O

| product | barrier (kcal/mol) | reaction energy (kcal/mol) |
|---|---|---|
| CO/C=C1\N[C@H](O)C[C@@]1(C)S | 39 ± 1 | -6 ± 1 |
| CO/C=C(\N)[C@]1(C)C[C@H](O)S1 | 46 ± 1 | 4 ± 1 |
| C=C(CC=O)/C(N)=C/OC.S | 62 ± 2 | 18 ± 1 |

# CCC1=CC(O)(N=O)O1

| product | barrier (kcal/mol) | reaction energy (kcal/mol) |
|---|---|---|
| CCC(=O)/C=C(/O)N=O | 11 ± 1 | -22 ± 1 |
| CC/C(O)=C/C(=O)N=O | 48 ± 1 | -29 ± 2 |

# N#C/N=C1\CCO1

| product | barrier (kcal/mol) | reaction energy (kcal/mol) |
|---|---|---|
| C=C.N#CN=C=O | 49 ± 1 | 6 ± 1 |
| N=C=NC1=CCO1 | 67 ± 1 | 23 ± 1 |
| N#CNC1=CCO1 | 92 ± 1 | 22 ± 1 |
| N#CN=C=CCO | 94 ± 1 | 20 ± 1 |

# CSN(C)C(C)=O

| product | barrier (kcal/mol) | reaction energy (kcal/mol) |
|---|---|---|
| C/N=C(\C)O.C=S | 44 ± 1 | 29 ± 1 |
| C/N=C(\C)OSC | 48 ± 1 | 23 ± 1 |
| C/N=C(/C)O.C=S | 55 ± 1 | 30 ± 1 |
| C=S.CNC(C)=O | 64 ± 1 | 16 ± 1 |
| CO/C(C)=N/SC | 68 ± 1 | 14 ± 1 |
| C=C(O)N(C)SC | 68 ± 1 | 22 ± 1 |
| C=C=O.CNSC | 73 ± 1 | 41 ± 1 |